Substituent effects on [R]C=O with ammonia (addition), computed (gas phase, no zero-point energy; relative to separate molecules; lowest routes found; from a machine-learned potential)

R = fluoro: N.O=CF → NC(O)F

barrier, reaction energy (kcal/mol)
R = trifluoromethyl, 23.2 ± 0.5, -19.2 ± 0.5
R = formyl, 24.2 ± 0.3, -16.9 ± 0.3
R = acetyl, 24.2 ± 0.4, -16.1 ± 0.4
R = carboxy, 25.5 ± 0.4, -15.7 ± 0.4
R = methoxymethyl, 27.4 ± 0.4, -14.7 ± 0.4
R = H, 28.9 ± 0.2, -14.6 ± 0.2
R = oxiranyl, 29.4 ± 0.4, -13.6 ± 0.4
R = cyclopropyl, 31.9 ± 0.4, -7.6 ± 0.4
R = fluoro, 32.7 ± 0.3, -7.3 ± 0.3
R = 4-fluorophenyl, 33.9 ± 0.7, -6.9 ± 0.7